Computed barriers and reaction energies (gas phase, electronic energies; reactants and products apart; closed-shell steps only)

reactant: C1CC[CH:2]([Br:1])C1.C1OC[PH:3]O1
product: C1CC[CH2:2]C1.C1OC[P:3]([Br:1])O1
bonds: broken Br1–C2, P3–H4; formed Br1–P3, C2–H4
barrier: 56 ± 1 kcal/mol
reaction energy: -23 ± 1 kcal/mol

---

reactant: CC[CH:2]([CH3:1])[N:3](C)C
product: CC[CH:2]=[CH2:1].C[NH:3]C
bonds: broken C1–H4, C2–N3; formed N3–H4
barrier: 68 ± 1 kcal/mol
reaction energy: +21 ± 1 kcal/mol

reactant: C[CH2:1][CH:2](C)[N:3](C)C
product: C/[CH:1]=[CH:2]/C.C[NH:3]C
bonds: broken C1–H4, C2–N3; formed N3–H4
barrier: 70 ± 1 kcal/mol
reaction energy: +18 ± 1 kcal/mol

reactant: CN(C)[CH:2]([CH3:1])[CH2:3]C
product: CN(C)/[CH:2]=[CH:3]/C.[CH4:1]
bonds: broken C1–C2, C3–H4; formed C1–H4
barrier: 86 ± 2 kcal/mol
reaction energy: +15 ± 1 kcal/mol

reactant: CC[CH:1]([CH3:2])[N:3](C)C
product: CC[CH2:1][CH2:2][N:3](C)C
bonds: broken C1–N3, C2–H4; formed C1–H4, C2–N3
barrier: 115 ± 1 kcal/mol
reaction energy: 0 ± 1 kcal/mol

---

reactant: CP(C)CC(=[O:1])[SH:2]
product: CP(C)CC([OH:1])=[S:2]
bonds: broken S2–H3; formed O1–H3
barrier: 31 ± 1 kcal/mol
reaction energy: +2 ± 1 kcal/mol

reactant: C[P:3](C)[CH2:1]C(S)=[O:2]
product: C[P:3](C)[O:2]C(S)=[CH2:1]
bonds: broken C1–P3; formed O2–P3
barrier: 56 ± 1 kcal/mol
reaction energy: +12 ± 1 kcal/mol

reactant: C[P:4](C)[CH2:1][C:2](=O)[SH:3]
product: C[P:4](C)[SH:3].O=[C:2]=[CH2:1]
bonds: broken C1–P4, C2–S3; formed S3–P4
barrier: 59 ± 1 kcal/mol
reaction energy: +20 ± 1 kcal/mol

reactant: CP(C)[CH2:1][C:2](=O)[SH:3]
product: CP(C)[CH:1]=[C:2]=O.[SH2:3]
bonds: broken C1–H4, C2–S3; formed S3–H4
barrier: 60 ± 1 kcal/mol
reaction energy: +25 ± 1 kcal/mol

reactant: CP(C)[CH2:1]C(S)=[O:2]
product: CP(C)/[CH:1]=C(/S)[OH:2]
bonds: broken C1–H3; formed O2–H3
barrier: 68 ± 1 kcal/mol
reaction energy: +14 ± 1 kcal/mol

reactant: CP(C)[CH2:1][C:2](=O)[SH:3]
product: CP(C)[CH3:1].O=[C:2]=[S:3]
bonds: broken C1–C2, S3–H4; formed C1–H4
barrier: 72 ± 1 kcal/mol
reaction energy: -7 ± 1 kcal/mol